Easiest reactions found, calculated (electronic energies, gas phase; relative to separate molecules; products apart, ions in contact; closed-shell steps only; from a machine-learned potential)

Reactions of C=C1OC1S.O=C(Cl)/N=C/Cl
* S[C@@H]1O[C@]12COC(Cl)=N[C@H]2Cl, activation energy 126 ± 3 kJ/mol; ΔE -125 ± 3 kJ/mol
* C=C1O[C@@]1(S)[C@H](Cl)/N=C(\O)Cl, activation energy 227 ± 3 kJ/mol; ΔE -60 ± 3 kJ/mol

* * *

Reactions of CBC[C@@]1(S)C[C@@H](C)O1
* CBCC(=S)CC(C)O, activation energy 142 ± 3 kJ/mol; ΔE -34 ± 3 kJ/mol
* C[BH-]1CC(=S)CC(C)[OH+]1, activation energy 146 ± 3 kJ/mol; ΔE -85 ± 3 kJ/mol
* CB/C=C(/S)CC(C)O, activation energy 204 ± 3 kJ/mol; ΔE -46 ± 3 kJ/mol
* CBS[C@]1(C)C[C@@H](C)O1, activation energy 212 ± 3 kJ/mol; ΔE -92 ± 3 kJ/mol
* C=C(S)C[BH-](C)/[O+]=C/C, activation energy 223 ± 3 kJ/mol; ΔE -26 ± 3 kJ/mol
* CBCC1=CC(C)O1.S, activation energy 232 ± 3 kJ/mol; ΔE 109 ± 3 kJ/mol
* C=CC.CBCC(=O)S, activation energy 252 ± 3 kJ/mol; ΔE 0 ± 3 kJ/mol
* CBCC(=S)OC(C)C, activation energy 297 ± 3 kJ/mol; ΔE -70 ± 3 kJ/mol
* CBC/C(S)=C/C(C)O, activation energy 383 ± 3 kJ/mol; ΔE -17 ± 3 kJ/mol

* * *

Reactions of C[C@@H]1C[C@@H](Cl)CN1
* CC1CC=CN1.Cl, activation energy 223 ± 2 kJ/mol; ΔE 61 ± 2 kJ/mol
* C[C@@H]1CC[C@@H](Cl)N1, activation energy 236 ± 2 kJ/mol; ΔE -28 ± 2 kJ/mol
* CC1C=CCN1.Cl, activation energy 241 ± 2 kJ/mol; ΔE 80 ± 2 kJ/mol
* CC1C=CC[NH2+]1.[Cl-], activation energy 278 ± 2 kJ/mol; ΔE 24 ± 2 kJ/mol
* C=CCC(Cl)CN, activation energy 284 ± 2 kJ/mol; ΔE 51 ± 2 kJ/mol
* C[C@H]1NCC[C@@H]1Cl, activation energy 290 ± 2 kJ/mol; ΔE -2 ± 2 kJ/mol
* CC1C[C-](Cl)C[NH2+]1, activation energy 303 ± 2 kJ/mol; ΔE 274 ± 2 kJ/mol
* C.ClC1CC=NC1, activation energy 355 ± 9 kJ/mol; ΔE 51 ± 2 kJ/mol

* * *

Reactions of OC1(OCF)CN1
* NCC(=O)OCF, activation energy 162 ± 2 kJ/mol; ΔE -139 ± 2 kJ/mol
* O=C1CN1.OCF, activation energy 208 ± 2 kJ/mol; ΔE 82 ± 2 kJ/mol
* CNC(=O)OCF, activation energy 210 ± 2 kJ/mol; ΔE -177 ± 2 kJ/mol
* FCOC1=NC1.O, activation energy 285 ± 2 kJ/mol; ΔE 105 ± 2 kJ/mol

* * *

Reactions of CO[C@@]1(O)C[C@@H]1C=N
* COC(=O)C/C=C\N, activation energy 27 ± 2 kJ/mol; ΔE -144 ± 2 kJ/mol
* COC(=O)CCC=N, activation energy 189 ± 3 kJ/mol; ΔE -146 ± 2 kJ/mol
* CO.N=CC1CC1=O, activation energy 222 ± 2 kJ/mol; ΔE 112 ± 2 kJ/mol
* COC(=O)C(C)C=N, activation energy 249 ± 3 kJ/mol; ΔE -138 ± 2 kJ/mol

* * *

Reactions of CC1(C)SCCCC1Br
* Br.CC1(C)C=CCCS1, activation energy 239 ± 3 kJ/mol; ΔE 96 ± 3 kJ/mol
* CC(C)C(Br)CCC=S, activation energy 294 ± 9 kJ/mol; ΔE 90 ± 3 kJ/mol
* C=C(C)C(Br)CCCS, activation energy 319 ± 3 kJ/mol; ΔE 92 ± 3 kJ/mol
* CC(C)=C(Br)CCCS, activation energy 332 ± 9 kJ/mol; ΔE 93 ± 3 kJ/mol
* C=CCC(Br)C(C)(C)S, activation energy 350 ± 9 kJ/mol; ΔE 95 ± 3 kJ/mol
* C=C(C)SCCCCBr, activation energy 467 ± 3 kJ/mol; ΔE 94 ± 3 kJ/mol

* * *

Reactions of CC(C)([C@@H](F)S)[C@]1(C)CC1=O
* C=C(C(C)=O)C(C)(C)C(F)S, activation energy 201 ± 3 kJ/mol; ΔE -103 ± 3 kJ/mol
* C=C(C)C(C)(C)C(F)S.[C-]#[O+], activation energy 204 ± 9 kJ/mol; ΔE -74 ± 3 kJ/mol
* CC(C)(C=S)C1(C)CC1=O.F, activation energy 212 ± 3 kJ/mol; ΔE 46 ± 3 kJ/mol
* C=C(C)C(F)S.CC1=C(O)C1, activation energy 312 ± 3 kJ/mol; ΔE 186 ± 3 kJ/mol
* CC(C)C1(C)CC1=O.FC=S, activation energy 333 ± 3 kJ/mol; ΔE 82 ± 3 kJ/mol

* * *

Reactions of F/C(=C\S)C1NN1
* [NH-]/[NH+]=C/C(F)=C/S, activation energy 201 ± 9 kJ/mol; ΔE 5 ± 2 kJ/mol
* F[C@@]1(CS)[C@H]2NN21, activation energy 260 ± 2 kJ/mol; ΔE 74 ± 2 kJ/mol
* NN/C=C(/F)C=S, activation energy 265 ± 2 kJ/mol; ΔE -69 ± 2 kJ/mol
* F.SC=C=C1NN1, activation energy 387 ± 2 kJ/mol; ΔE 155 ± 2 kJ/mol

* * *

Reactions of C=NC(F)(Br)C(C)C
* CC(C)/C(F)=N/CBr, activation energy 151 ± 3 kJ/mol; ΔE -30 ± 2 kJ/mol
* Br.C=NC(F)=C(C)C, activation energy 209 ± 2 kJ/mol; ΔE 67 ± 3 kJ/mol
* C#[N+][C-](Br)C(C)C.F, activation energy 229 ± 2 kJ/mol; ΔE 187 ± 2 kJ/mol
* CC(C)/C(Br)=N/CF, activation energy 245 ± 2 kJ/mol; ΔE -23 ± 2 kJ/mol
* C=N[C@@](C)(F)[C@H](C)Br, activation energy 270 ± 3 kJ/mol; ΔE -17 ± 2 kJ/mol

* * *

Reactions of C=C(Cl)[SiH](C)N(C)NC
* C=C(Cl)N(C)[SiH](C)NC, activation energy 258 ± 3 kJ/mol; ΔE -163 ± 3 kJ/mol
* C#C[SiH](C)N(C)NC.Cl, activation energy 269 ± 3 kJ/mol; ΔE 105 ± 3 kJ/mol
* C=N[SiH](C)C(=C)Cl.CN, activation energy 289 ± 3 kJ/mol; ΔE -3 ± 3 kJ/mol
* C=C(Cl)[SiH](C)NC.C=N, activation energy 302 ± 3 kJ/mol; ΔE -19 ± 3 kJ/mol
* C=CCl.C=[SiH]N(C)NC, activation energy 379 ± 3 kJ/mol; ΔE 236 ± 3 kJ/mol

* * *

Reactions of CCC#CN1CC1
* CC/C=[C-]/[N+]1=CC1, activation energy 331 ± 2 kJ/mol; ΔE 180 ± 2 kJ/mol

* * *

Reactions of C[C@@]1(C(=O)S)S[C@]23O[C@H]2CN[C@@H]31
* CC1=C(S)O[C@H]2NC[C@@H]3O[C@@]32S1, activation energy 155 ± 4 kJ/mol; ΔE 10 ± 4 kJ/mol
* C[C@@]1(C(=O)S)S[C@@]23O[C@@H]2NC[C@H]31, activation energy 279 ± 9 kJ/mol; ΔE -10 ± 4 kJ/mol
* C[C@@]1(C(=O)S)S[C@@]12C=NC[C@@H]2O, activation energy 311 ± 4 kJ/mol; ΔE -100 ± 4 kJ/mol